Computed reactions and their energies (gas phase, electronic energies; relative to separate molecules; ±0.6 kcal/mol)

product, reaction energy (kcal/mol)

**N#CCCO.O=[N+]([O-])O**
N=C(CCO)O[N+](=O)[O-]	-1.7  (addition)
OCCC1=NON(O)O1	25.6  ([3+2] cycloaddition)